Easiest reactions found, calculated (electronic energies, gas phase; products apart; closed-shell steps only)

Reactions of C=N[C@@](C)(F)[C@@H](N)SC

| product | barrier (kcal/mol) | reaction energy (kcal/mol) |
|---|---|---|
| C/N=C(/C)F.CSC=N | 52.5 ± 0.6 | 12.1 ± 0.6 |
| C/N=C(\C)F.CSC=N | 56.0 ± 0.6 | 13.1 ± 0.6 |
| CS[C@@H]1NCN[C@@]1(C)F | 58.8 ± 0.6 | -10.3 ± 0.6 |
| C=NC(=C)C(N)SC.F | 69.0 ± 0.6 | 20.6 ± 0.6 |
| C=N[C@@](F)(SC)[C@@H](C)N | 93.5 ± 0.6 | 2.5 ± 0.6 |

---

Reactions of CCCOC#CCl

| product | barrier (kcal/mol) | reaction energy (kcal/mol) |
|---|---|---|
| C=CC.O=C=CCl | 33.9 ± 0.5 | -14.9 ± 0.5 |
| CCCC(Cl)=C=O | 59.5 ± 0.6 | -41.3 ± 0.5 |
| C=CC.OC#CCl | 61.0 ± 0.5 | 16.9 ± 0.5 |

---

Reactions of CC1=CCCC(=S)C1(C)C[SiH3]

| product | barrier (kcal/mol) | reaction energy (kcal/mol) |
|---|---|---|
| CC1=C(C)C(=S)CC=C1.C[SiH3] | 60.9 ± 2.2 | 10.7 ± 0.8 |
| C.CC1=C(C[SiH3])C(=S)CC=C1 | 62.6 ± 2.1 | 8.6 ± 0.8 |
| C=C/C(C)=C(\C)C[SiH3].C=C=S | 72.6 ± 0.8 | 46.2 ± 0.8 |

---

Reactions of CB(O)/C(C)=C/CN

| product | barrier (kcal/mol) | reaction energy (kcal/mol) |
|---|---|---|
| C=CC(=C)B(C)O.N | 53.5 ± 0.6 | 12.5 ± 0.6 |
| C/[B-](O)=C(/C)CC=[NH2+] | 58.4 ± 0.6 | 54.4 ± 2.1 |
| CB1OC1(C)CCN | 65.2 ± 0.6 | 23.9 ± 0.6 |
| CB(O)[C@@H](C)[C@@H]1CN1 | 69.3 ± 0.6 | 11.9 ± 0.6 |
| C=CC(C)(N)B(C)O | 70.1 ± 2.1 | 2.6 ± 0.6 |

---

Reactions of COCC(=O)/C=C/C(O)c1ccc(C(F)(F)F)cc1

| product | barrier (kcal/mol) | reaction energy (kcal/mol) |
|---|---|---|
| OC(C/C=C1/COCO1)c1ccc(C(F)(F)F)cc1 | 66.9 ± 2.4 | -5.6 ± 1.4 |

---

Reactions of CC(C)C(O)/C=C/C=O

| product | barrier (kcal/mol) | reaction energy (kcal/mol) |
|---|---|---|
| CC1(C)[C@H](/C=C\O)[C@@H]1O | 56.1 ± 0.4 | 14.3 ± 0.4 |
| C=CC.O=CC/C=C\O | 61.0 ± 0.4 | 23.6 ± 0.4 |
| CC(C)C(O)C=C=CO | 73.0 ± 0.4 | 24.3 ± 0.4 |
| CC(C)=C/C=C/C=O.O | 76.0 ± 0.4 | 5.0 ± 0.4 |
| C=CC=O.CC(C)C=O | 91.8 ± 0.4 | 15.0 ± 0.4 |
| CCC.O=C/C=C/C=O | 92.0 ± 0.4 | 14.5 ± 0.4 |
| CC(C)/C=C/C=C=O.O | 92.9 ± 0.4 | 11.6 ± 0.4 |

---

Reactions of O=C/C=C/C(O)[N+](=O)[O-]

| product | barrier (kcal/mol) | reaction energy (kcal/mol) |
|---|---|---|
| O=C/C=C/C=O.O=NO | 24.3 ± 0.6 | 8.0 ± 0.6 |
| O=CC(/C=C/O)ON=O | 37.8 ± 0.6 | 5.1 ± 0.6 |
| O=C/C=C/C(O)ON=O | 50.0 ± 0.7 | -2.1 ± 0.6 |
| O=CC=C=CO.O=NO | 58.3 ± 0.6 | 30.9 ± 0.6 |
| O=C/C=C/C(O)=[N+](/[O-])O | 62.7 ± 0.7 | 2.4 ± 0.6 |

---

Reactions of B[C@@]1(O)N[C@]1(C)C=O

| product | barrier (kcal/mol) | reaction energy (kcal/mol) |
|---|---|---|
| BC(=O)C(C)(N)C=O | 44.1 ± 0.6 | -10.8 ± 0.6 |
| B[C@@]12N[C@]1(C)[C@@H](O)O2 | 51.3 ± 0.6 | 13.2 ± 0.6 |
| [BH3-][N+]1=C(O)C1(C)C=O | 51.9 ± 0.6 | 10.5 ± 0.6 |

---

Reactions of CC1=NC=NCO1

| product | barrier (kcal/mol) | reaction energy (kcal/mol) |
|---|---|---|
| C=N/C=N\C(C)=O | 22.0 ± 0.5 | 9.7 ± 0.5 |
| CC1N=CN=CO1 | 48.8 ± 0.5 | 2.4 ± 0.5 |
| C[C@@]12N[C@@H]1N=CO2 | 64.3 ± 0.5 | 17.0 ± 0.5 |
| C=C1NC=NCO1 | 66.4 ± 0.5 | 9.3 ± 0.5 |
| C[C@@]12N=CN[C@@H]1O2 | 77.9 ± 0.5 | 13.0 ± 0.5 |

---

Reactions of CC1=C(C)CC(C)CC1

| product | barrier (kcal/mol) | reaction energy (kcal/mol) |
|---|---|---|
| C.CC1CCC2=C(C2)C1 | 119.0 ± 2.0 | 66.0 ± 0.4 |

---

Reactions of CC1=C(NO)CCON1C

| product | barrier (kcal/mol) | reaction energy (kcal/mol) |
|---|---|---|
| C=C1C(=N)CCON1C.O | 29.3 ± 0.7 | -25.6 ± 0.7 |
| C/C(=[N+](\C)[O-])C1(NO)CC1 | 52.4 ± 2.1 | 12.0 ± 0.7 |
| CC1/C(=[NH+]/[O-])CCON1C | 69.4 ± 0.7 | -1.9 ± 0.7 |

---

Reactions of CCC(O)/C=C\C(=O)O

| product | barrier (kcal/mol) | reaction energy (kcal/mol) |
|---|---|---|
| CCC(=O)CC=C(O)O | 38.8 ± 0.4 | 5.7 ± 0.4 |
| CC[C@@H]1O[C@@H]1C=C(O)O | 43.2 ± 0.4 | 29.6 ± 0.4 |
| CCC1C=CC(O)(O)O1 | 43.8 ± 0.4 | 7.0 ± 0.4 |
| C=C.O=C(O)C/C=C/O | 59.0 ± 0.4 | 26.9 ± 0.4 |
| CCO/C(O)=C\C=C\O | 69.3 ± 0.4 | 33.1 ± 0.4 |
| C/C=C/C=C\C(=O)O.O | 72.7 ± 0.4 | 8.4 ± 0.4 |
| CCC(O)C=C=C(O)O | 80.6 ± 0.4 | 44.7 ± 0.4 |